Substituent effects on [R]CC(=O)SC with phosphaethene (addition), calculated (gas phase, no zero-point energy; relative to separate molecules; lowest routes found; ±3 kJ/mol)

R = cyanomethyl: C=P.CSC(=O)CCC#N → C=POC(CCC#N)SC

| R | barrier (kJ/mol) | reaction energy (kJ/mol) |
|---|---|---|
| bromo | 177 | -78 |
| fluoro | 183 | -72 |
| benzyl | 183 | -66 |
| H | 184 | -67 |
| cyanomethyl | 184 | -68 |
| trimethylsilyl | 184 | -55 |
| oxiranyl | 184 | -73 |
| trifluoromethyl | 185 | -76 |
| carboxymethyl | 186 | -64 |
| dimethylphosphino | 186 | -58 |
| acetamido | 187 | -73 |
| cyclopropyl | 190 | -70 |
| hydroxymethyl | 197 | -56 |